Computed barriers and reaction energies (electronic energies, gas phase; reactants and products apart; ±0.7 kcal/mol)

CC[CH:3](NS)[BH2:2].NPN[CH3:1]>>CC[CH2:3]NS.NPN[CH2:1][BH2:2]
broken C1–H4, B2–C3; formed C1–B2, H4–C3
Ea = 35 kcal/mol, reaction energy -2 kcal/mol